Loss of ethylene, calculated reaction energy and barrier (gas phase, electronic energies; products apart; closed-shell steps only)

(reaction energy, barrier; kJ/mol)
CCCC1=C(C)OC1 | C=C.C=C1COC1C | +120 ± 1 | 265 ± 2
COCC[SiH2]C | C=C.CO[SiH2]C | -23 ± 2 | 164 ± 2
C=C(OCC)N(C)NC | C=C.C=C(O)N(C)NC | +64 ± 3 | 298 ± 3
C/C=C/C(C)(CC)C(C)=O | C=C.CC/C=C(\C)C(C)=O | +96 ± 2 | 237 ± 2
C=C(CCC(C)N)OCC | C=C.CC(=O)CCC(C)N | +25 ± 3 | 211 ± 3
C/C=N/[SiH](C)CC | C/C=N/[SiH2]C.C=C | +145 ± 2 | 373 ± 2
CCN(CF)CC(C)O | C=C.CC(O)CNCF | +95 ± 3 | 332 ± 3
C=C(OCC)N(C)NC | C=C.CNN(C)C(C)=O | -30 ± 3 | 197 ± 3
C=C(C(=O)Cl)C1(CC)C=N1 | C=C.C=C(C(=O)Cl)C1=CN1 | +238 ± 3 | 294 ± 3
C=CC1(PC)NNCC1=S | C=C.CPC1=NNCC1=S | +26 ± 3 | 451 ± 3
BNC(CNCC)SS | BNC(CN)SS.C=C | +84 ± 3 | 300 ± 3
CCC(N)(O)N=S | C=C.N/C(O)=N/S | -9 ± 9 | 104 ± 9